Computed reactant, transition state and product (gas phase, electronic energies; machine-learned potential, ±0.6 kcal/mol)

CNOC(=O)OC#N → C=N.N#COC(=O)O

Start (Å)
C -1.838 0.598 0.581
N -0.611 1.379 0.463
O 0.129 0.834 -0.659
C 0.907 -0.178 -0.318
O 1.108 -0.654 0.752
O 1.505 -0.594 -1.496
C 2.329 -1.598 -1.364
N 3.069 -2.488 -1.332
H -2.447 0.769 -0.301
H -2.363 0.985 1.451
H -1.658 -0.470 0.713
H -0.019 1.168 1.264

Saddle point (Å), 37.3 kcal/mol above the start
C -1.742 0.777 0.375
N -1.621 0.514 -0.961
O -0.146 -0.697 -1.288
C 0.690 -0.617 -0.367
O 0.508 -0.480 0.847
O 2.012 -0.669 -0.845
C 2.942 -0.647 0.068
N 3.820 -0.633 0.822
H -2.540 0.271 0.916
H -1.586 1.827 0.607
H -0.753 0.259 0.825
H -2.169 -0.299 -1.232

Product (Å), -34.6 kcal/mol from the start
C -2.528 0.991 0.972
N -1.751 0.295 0.247
O 0.193 -1.343 -1.650
C 1.007 -0.852 -0.934
O 0.863 -0.058 0.087
O 2.359 -1.135 -1.174
C 3.247 -0.601 -0.388
N 4.104 -0.170 0.262
H -3.606 1.008 0.842
H -2.101 1.600 1.761
H -0.130 0.113 0.205
H -2.242 -0.240 -0.466

Bond lengths, start to saddle to product (Å; atoms in order): C1-H11 1.09, 1.20, 2.67; N2-O3 1.45, 1.94, 3.17; O5-H11 2.77, 1.46, 1.01